Easiest reactions found, calculated (gas phase, no zero-point energy; products apart; closed-shell steps only; from a machine-learned potential)

{"reactant": "C/C=N/C(C#CF)(N=O)[SiH2]C", "reactions_kcal_mol": [{"product": "CC#N.C[SiH2]C(=C=CF)N=O", "reaction_energy": -17.9, "barrier": 34.6, "error": 1.0}, {"product": "CC#N.C[SiH2]/C(C#CF)=N/O", "reaction_energy": -19.3, "barrier": 37.9, "error": 0.8}, {"product": "C/C=N/[C@]1(N=O)/C(=C/F)[Si@@H]1C", "reaction_energy": -19.1, "barrier": 48.2, "error": 0.9}]}

---

{"reactant": "CC(O)C[NH+](Br)[BH2-]C=O", "reactions_kcal_mol": [{"product": "CC(O)CN(Br)BC=O.[H][H]", "reaction_energy": 16.3, "barrier": 58.9, "error": 0.6, "type": "loss of hydrogen"}, {"product": "C/C=C/[NH+](Br)[BH2-]C=O.O", "reaction_energy": 18.3, "barrier": 74.8, "error": 0.6, "type": "loss of water"}]}

---

{"reactant": "CCC(C)(NCNC)OCO", "reactions_kcal_mol": [{"product": "C=O.CCC(C)(O)NCNC", "reaction_energy": 16.8, "barrier": 48.4, "error": 0.8, "type": "loss of formaldehyde"}]}

---

{"reactant": "C=N/C(=N\\C#CC)C(S)CN", "reactions_kcal_mol": [{"product": "CC1=C=NC(C(S)CN)=NC1", "reaction_energy": 0.6, "barrier": 22.0, "error": 0.8, "type": "ring closure (ring of 6)"}, {"product": "CC#CN=C=NC.NCC=S", "reaction_energy": 26.8, "barrier": 55.2, "error": 0.8}, {"product": "C=N/C(=C\\CN)N=C=C(C)S", "reaction_energy": -1.4, "barrier": 67.6, "error": 2.1, "type": "[1,5] shift of a group"}, {"product": "[CH]/N=C(\\N=C=CC)C(S)CN", "reaction_energy": 26.0, "barrier": 73.0, "error": 2.1, "type": "[1,6] hydrogen shift"}]}